Lowest calculated barriers found (electronic energies, gas phase; products apart; closed-shell steps only)

# FC(Br)CCC1CC1
- Br.F/C=C/CC1CC1: barrier 54.7 ± 0.6 kcal/mol; energy change 22.2 ± 0.6 kcal/mol  (loss of hydrogen bromide)
- Br/C=C\CC1CC1.F: barrier 67.2 ± 0.6 kcal/mol; energy change 14.8 ± 0.6 kcal/mol  (loss of hydrogen fluoride)
- Br/C=C/CC1CC1.F: barrier 67.3 ± 0.6 kcal/mol; energy change 15.2 ± 0.6 kcal/mol  (loss of hydrogen fluoride)
- C/C=C/CCC(F)Br: barrier 70.2 ± 2.1 kcal/mol; energy change -7.9 ± 0.6 kcal/mol
- CC/C=C/CC(F)Br: barrier 79.0 ± 2.1 kcal/mol; energy change -6.9 ± 0.6 kcal/mol

---

# C=C[C@H](C[C@@H](C=C)OC(C)=O)NC(C)=O
- C=CC(C/C=C/COC(C)=N)OC(C)=O: barrier 58.2 ± 1.1 kcal/mol; energy change 19.0 ± 1.1 kcal/mol  ([3,3] sigmatropic shift)

---

# C=C(C)C(Br)CCC(F)(F)F
- Br.C=C(C)/C=C/CC(F)(F)F: barrier 51.2 ± 0.8 kcal/mol; energy change 17.7 ± 0.8 kcal/mol  (loss of hydrogen bromide)
- C=CC(F)(F)F.CC(C)=CBr: barrier 60.3 ± 0.8 kcal/mol; energy change 28.9 ± 0.8 kcal/mol
- C=C(C)C(CBr)CC(F)(F)F: barrier 72.9 ± 0.8 kcal/mol; energy change 3.5 ± 0.8 kcal/mol
- C=C(C)C(Br)CC=C(F)F.F: barrier 75.8 ± 0.8 kcal/mol; energy change 32.0 ± 0.8 kcal/mol  (loss of hydrogen fluoride)
- CC1(C)[C@H](C(F)(F)F)C[C@H]1Br: barrier 92.3 ± 0.8 kcal/mol; energy change 2.4 ± 0.8 kcal/mol
- C[C@]1(CF)[C@H](Br)CCC1(F)F: barrier 98.8 ± 0.8 kcal/mol; energy change -2.2 ± 0.8 kcal/mol
- C[C@H]1C[C@@H](C(F)(F)F)C[C@@H]1Br: barrier 103.0 ± 0.8 kcal/mol; energy change -15.8 ± 0.8 kcal/mol